Addition, calculated (gas phase, electronic energies; relative to the pair in contact; closed-shell steps only)

barrier, reaction energy in kcal/mol
C=C[O-].O=[N+]([O-])/C=C/c1ccc(F)cc1>>C=COC(C=[N+]([O-])[O-])c1ccc(F)cc1  2.8 ± 1.1  -8.7 ± 1.1
C=C[O-].O=[N+]([O-])/C=C/CCl>>C=COC(C=[N+]([O-])[O-])CCl  2.9 ± 0.7  -10.7 ± 0.7
C=C[N+](=O)[O-].C=C[O-]>>C=COCC=[N+]([O-])[O-]  4.1 ± 0.6  -9.1 ± 0.6
CC(=O)[O-].O=C(O)C/C=C/[N+](=O)[O-]>>CC(=O)OC(C=[N+]([O-])[O-])CC(=O)O  8.9 ± 0.9  3.3 ± 0.9
C=C[O-].CO/C=C\[N+](=O)[O-]>>C=COC(C=[N+]([O-])[O-])OC  10.2 ± 0.7  -7.0 ± 0.7
O=[N+]([O-])/C=C/c1ccco1.[BH4-]>>[BH3-]C(/C=[N+](/[O-])O)c1ccco1  31.6 ± 2.1  -21.1 ± 0.8
N#Cc1ccc(/C=C/[N+](=O)[O-])cc1.[Br-]>>N#Cc1ccc(/C(Br)=C/N([O-])O)cc1  38.5 ± 1.0  34.1 ± 1.0
C[O-].O=[N+]([O-])/C=C/C1CO1>>[O-][N+]([O-])=C[C@H](CO)[C@@H]1CO1  62.2 ± 0.7  -40.4 ± 0.7
O=[N+]([O-])/C=C/c1ccncc1.[N-]=[N+]=[N-]>>[N-]=[N+]=NC(/[C-]=[N+](\[O-])O)c1ccncc1  63.4 ± 1.0  34.9 ± 1.0
CC#[O+].O=[N+]([O-])/C=C/[SiH3]>>CC(=O)O[N+](O)=C=C[SiH3]  74.3 ± 0.6  7.9 ± 0.7
CC#[O+].CS(=O)/C=C/[N+](=O)[O-]>>CC(=O)O[N+](O)=C=CS(C)=O  74.4 ± 0.8  14.4 ± 0.8
O=[N+]([O-])/C=C/B(O)O.O=[N+]=O>>O=[N+]([O-])O[N+](O)=C=CB(O)O  76.5 ± 0.8  19.2 ± 0.8